Easiest reactions found, calculated (gas phase, no zero-point energy; products apart; closed-shell steps only; machine-learned potential)

{"reactant": "C[Si](C)(C)C1=NCCO1", "reactions_kj_mol": [{"product": "[C-]#[N+]CCO[Si](C)(C)C", "barrier": 173, "reaction_energy": -20, "error": 3}, {"product": "C[Si](C)(C)C(=O)N1CC1", "barrier": 240, "reaction_energy": 83, "error": 3, "type": "[1,3] shift of a group"}, {"product": "C/C=N\\C(=O)[Si](C)(C)C", "barrier": 291, "reaction_energy": 20, "error": 3}, {"product": "C[Si](C)(C)C#[N+][CH-]CO", "barrier": 361, "reaction_energy": 176, "error": 3}]}

{"reactant": "NC(=O)C1=NCCO1", "reactions_kj_mol": [{"product": "N=C(O)C1=NCCO1", "barrier": 206, "reaction_energy": 54, "error": 2, "type": "[1,3] hydrogen shift"}, {"product": "C/C=N\\C(=O)C(N)=O", "barrier": 284, "reaction_energy": 0, "error": 2}, {"product": "N/C(O)=C1\\N=CCO1", "barrier": 359, "reaction_energy": 113, "error": 2, "type": "[1,5] hydrogen shift"}]}

{"reactant": "CC(C)(C)C1=NCCO1", "reactions_kj_mol": [{"product": "CC(C)(C)C(=O)N1CC1", "barrier": 256, "reaction_energy": 75, "error": 3, "type": "[1,3] shift of a group"}, {"product": "C/C=N\\C(=O)C(C)(C)C", "barrier": 291, "reaction_energy": 7, "error": 3}, {"product": "[C-]#[N+]CCOC(C)(C)C", "barrier": 480, "reaction_energy": 126, "error": 3}]}

{"reactant": "FC1=NCCO1", "reactions_kj_mol": [{"product": "O=C(F)N1CC1", "barrier": 235, "reaction_energy": 26, "error": 2, "type": "[1,3] shift of a group"}, {"product": "C/C=N\\C(=O)F", "barrier": 257, "reaction_energy": -40, "error": 2}, {"product": "O=CC/N=C/F", "barrier": 408, "reaction_energy": 46, "error": 9}, {"product": "O=CC/N=C\\F", "barrier": 409, "reaction_energy": 41, "error": 2}, {"product": "F/N=C1/CCO1", "barrier": 528, "reaction_energy": 249, "error": 2}]}

{"reactant": "N#CC1=NCCO1", "reactions_kj_mol": [{"product": "N#CC(=O)N1CC1", "barrier": 243, "reaction_energy": 66, "error": 2, "type": "[1,3] shift of a group"}, {"product": "C/C=N\\C(=O)C#N", "barrier": 275, "reaction_energy": 7, "error": 2}, {"product": "N#C[C-]1[NH+]=CCO1", "barrier": 325, "reaction_energy": 176, "error": 2, "type": "[1,2] hydrogen shift"}, {"product": "N=C=C1N=CCO1", "barrier": 466, "reaction_energy": 140, "error": 2, "type": "[1,5] hydrogen shift"}]}

{"reactant": "c1cc(C2=NCCO2)ccn1", "reactions_kj_mol": [{"product": "C/C=N\\C(=O)c1ccncc1", "barrier": 284, "reaction_energy": 8, "error": 3}, {"product": "O=C(c1ccncc1)N1CC1", "barrier": 344, "reaction_energy": 72, "error": 9, "type": "[1,3] shift of a group"}, {"product": "O=CCN=C=C1C=CN=CC1", "barrier": 480, "reaction_energy": 226, "error": 4}]}

{"reactant": "NCC1=NCCO1", "reactions_kj_mol": [{"product": "C1COC2(CN2)N1", "barrier": 260, "reaction_energy": 118, "error": 2}, {"product": "C/C=N\\C(=O)CN", "barrier": 286, "reaction_energy": 4, "error": 2}, {"product": "N/C=C1/NCCO1", "barrier": 319, "reaction_energy": 63, "error": 2, "type": "[1,3] hydrogen shift"}, {"product": "NCC#[N+][CH-]CO", "barrier": 381, "reaction_energy": 214, "error": 2}]}

{"reactant": "C=CCC1=NCCO1", "reactions_kj_mol": [{"product": "C[C@@H]1C[C@@]12N=CCO2", "barrier": 249, "reaction_energy": 62, "error": 3}, {"product": "C=CCC(=O)N1CC1", "barrier": 252, "reaction_energy": 68, "error": 2, "type": "[1,3] shift of a group"}, {"product": "C1CN2C[C@@H]3C[C@@]32O1", "barrier": 282, "reaction_energy": 177, "error": 2}, {"product": "C=CCC(=O)/N=C\\C", "barrier": 285, "reaction_energy": 3, "error": 2}, {"product": "C=CC=C=NCCO", "barrier": 331, "reaction_energy": 112, "error": 2}, {"product": "C=CCC#[N+][CH-]CO", "barrier": 383, "reaction_energy": 215, "error": 2}]}

{"reactant": "CSC1=NCCO1", "reactions_kj_mol": [{"product": "C/C=N\\C(=O)SC", "barrier": 272, "reaction_energy": -21, "error": 2}, {"product": "CN1CCOC1=S", "barrier": 282, "reaction_energy": -25, "error": 2, "type": "[1,3] shift of a group"}, {"product": "C=N[C]SC.C=O", "barrier": 301, "reaction_energy": 271, "error": 2, "type": "retro-[3+2] cycloaddition"}, {"product": "CSC1=[NH+][CH-]CO1", "barrier": 360, "reaction_energy": 208, "error": 2, "type": "[1,2] hydrogen shift"}]}

{"reactant": "FC(F)(F)C1=NCCO1", "reactions_kj_mol": [{"product": "O=C(N1CC1)C(F)(F)F", "barrier": 247, "reaction_energy": 67, "error": 3, "type": "[1,3] shift of a group"}, {"product": "C/C=N\\C(=O)C(F)(F)F", "barrier": 275, "reaction_energy": 4, "error": 3}, {"product": "C1CO1.N#CC(F)(F)F", "barrier": 416, "reaction_energy": 193, "error": 3}]}

{"reactant": "CC(=O)OC1=NCCO1", "reactions_kj_mol": [{"product": "CC(=O)OC(=O)N1CC1", "barrier": 244, "reaction_energy": 41, "error": 3, "type": "[1,3] shift of a group"}, {"product": "C/C=N\\C(=O)OC(C)=O", "barrier": 267, "reaction_energy": -24, "error": 3}, {"product": "CC(=O)O/C=N/CC=O", "barrier": 393, "reaction_energy": 52, "error": 9}]}

{"reactant": "OC1=NCCO1", "reactions_kj_mol": [{"product": "O=C1NCCO1", "barrier": 175, "reaction_energy": -64, "error": 2, "type": "[1,3] hydrogen shift"}, {"product": "O=C=NCCO", "barrier": 224, "reaction_energy": -4, "error": 2}, {"product": "C/C=N\\C(=O)O", "barrier": 264, "reaction_energy": -33, "error": 2}]}